[R]C1C=CCC1 with bromide: calculated barriers for 6 substituents R (gas phase, no zero-point energy; relative to the pair in contact; closed-shell steps only; lowest routes found; ±3 kJ/mol)

R = acetyl: CC(=O)C1C=CCC1.[Br-] → C/C([O-])=C\CC/C=C\Br

barrier, reaction energy (kJ/mol)
- acetyl  297  +221
- ethynyl  326  +266
- isopropenyl  335  +282
- methylsulfonyl  343  +270
- 4-fluorophenyl  344  +288
- methylsulfinyl  366  +279